Calculated reactions and barriers (gas phase, no zero-point energy; relative to separate molecules; products in contact; closed-shell steps only; from a machine-learned potential)

reactant: F[C@]1(C2CC2)[C@H:2]([OH:1])[S:3]1
product: FC(C1CC1)([CH:2]=[O:1])[SH:3]
bonds: broken O1-H4, C2-S3; formed S3-H4
reaction energy: -2.9 ± 0.6 kcal/mol
barrier: 31.4 ± 0.6 kcal/mol

reactant: O[C@@H:1]1[S:2][C@@:3]1(F)C1CC1
product: O[C:1](=[S:2])[CH:3](F)C1CC1
bonds: broken C1-H4, S2-C3; formed C3-H4
reaction energy: -10.0 ± 0.6 kcal/mol
barrier: 48.7 ± 0.6 kcal/mol

reactant: CCC(C)[N:1]=S.NNC1C[NH:2]S1
product: CCC(C)[NH:1][S-].NNC1C[N:2]=[S+]1
bonds: broken N2-H3; formed N1-H3
reaction energy: +0.6 ± 2.2 kcal/mol
barrier: 12.0 ± 2.2 kcal/mol

reactant: C1NSC1N[NH2:2].CCC(C)[N:1]=S
product: C1NSC1[NH+]=[NH:2].CCC(C)[NH:1][S-]
bonds: broken N2-H3; formed N1-H3
reaction energy: +4.2 ± 2.2 kcal/mol
barrier: 31.8 ± 2.2 kcal/mol

reactant: CCC(C)[N:1]=S.NN[CH:2]1SN[CH2:3]1
product: CCC(C)[N:1]([S-])[CH2:3]NS/[CH:2]=[NH+]\N
bonds: broken C2-C3; formed N1-C3
reaction energy: -3.1 ± 2.2 kcal/mol
barrier: 52.9 ± 2.2 kcal/mol

reactant: CC1=C(C#[N+][C:1]#C[O-])[CH2:2]1
product: CC1=[CH:2]C1=C=N[CH:1]=C=O
bonds: broken C2-H3; formed C1-H3
reaction energy: 0.0 ± 0.6 kcal/mol
barrier: 70.5 ± 2.1 kcal/mol